Calculated barriers (electronic energies, gas phase; relative to separate molecules; from a machine-learned potential)

reaction, barrier (kJ/mol)
C[C@]1(N)C[C@@H]1Br.S=CN1CSS1>>CC(=N)CC(Br)SN(C=S)CS,96 ± 4
CC1(C=C=O)CCCNC1>>CC1(CC=O)CC=CNC1,217 ± 3
CC1(C=C=O)CCCNC1>>C#CO.CC1=CCCNC1,311 ± 3
CC1(C=C=O)CCCNC1>>CC12CCCN(C1)C(=O)C2,329 ± 3
CC1(C=C=O)CCCNC1>>CC1(C#CO)CCCNC1,385 ± 3
CC1(C=C=O)CCCNC1>>C=NCC(C)(C=C=O)CC,459 ± 3
CC1(C=C=O)CCCNC1>>C=NCCCC(C)C=C=O,464 ± 3
C=NC[C@H]1[C@H](S)[C@@]12CS2>>C=NCC(C=[SH+])C(=C)[S-],197 ± 9
C=NC[C@H]1[C@H](S)[C@@]12CS2>>C=NCC1SC/C1=C/S,211 ± 9
C=NC[C@H]1[C@H](S)[C@@]12CS2>>C=NC[C@@H]1/C(=C/S)[C@H]1S,248 ± 9
C=NC[C@H]1[C@H](S)[C@@]12CS2>>C=NC.SC1=CC12CS2,266 ± 3
C=NC[C@H]1[C@H](S)[C@@]12CS2>>C=NCC1=C(CS)C1S,315 ± 9
C#C/C(=N\C=N\C=O)NCC>>CCNC1=C=CN(C=O)C=N1,66 ± 3